Isomers by computed energy, kcal/mol (gas phase, no zero-point energy; best shapes found)

CCC(C)/N=C\C(=O)O < CC[C@@H]1CO[C@H](O)C=N1 < C=C(CC)/N=C\C(O)O < CCC(CO)/N=C\C=O < C/C=C\COC(O)C=N
0.0, 14.0 ± 0.6, 24.1 ± 0.6, 25.4 ± 0.6, 31.2 ± 0.6

CC1OC(=O)NOC1=N < CC(C#N)OC(=O)NO < C=CC(=N)ONC(=O)O < CC(=O)C(=N)ONC=O < CC1OC(O)=NOC1=N < CC(O)C(=N)ON=C=O < CC(=C=N)OC(=O)NO
0.0, 2.0 ± 0.6, 3.4 ± 0.6, 9.8 ± 0.6, 10.1 ± 0.6, 23.7 ± 0.7, 31.6 ± 0.6

C=C(F)C=S < FC1=C(S)C1 < C=C(F)[C]S
0.0, 40.6 ± 0.3, 42.1 ± 0.4

CC1CCNC(=O)O1 < CC1(O)CCNC1=O < CC(O)CCN=C=O
0.0, 0.9 ± 0.6, 15.4 ± 0.6

CCC1=NCCC1(C)CC < C=C(CC)/C(CC)=N\CC < [C-]#[N+]CCC(C)(CC)CC < CC[C@@]1(C)[C@@H]2CN[C@@]21CC
0.0, 21.6 ± 0.7, 22.9 ± 0.7, 40.7 ± 0.7

[SiH3]C1=NCCC1 < C=N/C([SiH3])=C/C < C=CC([SiH3])N=C < C=NC1([SiH3])CC1 < C=N[C@@H]1[SiH2][C@@H]1C < C=C[C-]([SiH3])[NH+]=C
0.0, 19.2 ± 0.4, 23.6 ± 0.4, 27.2 ± 0.4, 31.5 ± 0.4, 41.0 ± 0.4

C/C=C/C(=O)C(N)=S < C=C/C=C(\O)C(N)=S < C/C=C/C(=O)C(=N)S < CC=C=C(O)C(N)=S
0.0, 9.6 ± 0.6, 13.6 ± 0.6, 22.3 ± 0.6

C/C(N)=C/C(C)=C(/F)C(C)C < CC(=N)/C=C(/C)C(F)C(C)C < CC(=N)/C=C(\C)C(F)C(C)C
0.0, 0.7 ± 0.8, 1.4 ± 0.8

C[C@@H]1COC(=O)[C@@H]1O < CC(CO)C(=O)C=O < C[C@@H]1CO[C@@]1(O)C=O < C=CCO/C(O)=C/O
0.0, 21.4 ± 0.3, 31.7 ± 0.3, 47.2 ± 0.3

C=C1/C(=N/C)CCC1O < C=C(C(C)=O)/C(C)=N/C < C=C(O)C(=C)/C(C)=N/C < C=N/C(C)=C(\C)C(=C)O
0.0, 1.8 ± 0.6, 9.2 ± 0.6, 14.7 ± 0.6